[1,5] shift of a group, calculated barrier and reaction energy (gas phase, electronic energies; closed-shell steps only; machine-learned potential)

(barrier, reaction energy; kJ/mol)
CPC1C=CN=C1O → CPC1C=NC(O)=C1: 117 ± 2, 22 ± 2
CN/C(C#N)=C/CB(C)O → C=CC(=C=NB(C)O)NC: 185 ± 3, 46 ± 3
CCC1=NC(N)C=C1 → CCC1=CC(N)C=N1: 189 ± 2, 29 ± 2
S=C1C2=CC12Br → BrSC1=C2C=C21: 192 ± 2, 111 ± 2
CP1C=CC=CO1 → CC1C=CC=PO1: 234 ± 2, 8 ± 2
ClC#CC(Br)=C1CC1 → C=C1CC(Cl)=C=C1Br: 236 ± 2, -1 ± 9
N#C/C(O)=C\OC=S → O=CC(O)=C=NC=S: 243 ± 3, 88 ± 2
NOC1=C(Br)CC(O)C=N1 → NOC1=NC=CCC1(O)Br: 246 ± 3, -69 ± 3
CC(=C=O)C1SC1(C)C → CC1=C=[O+]C(C)(C)C1[S-]: 293 ± 9, 264 ± 9
NC/N=C/C#CCl → C=NC=C=C(N)Cl: 316 ± 2, -23 ± 2
C#C/C(O)=C(/CF)C(C)=C=C → C=C=C=C(CF)C(O)=C=CC: 342 ± 3, 28 ± 3
F/C=C1/N=CC1F → FC(F)C1=NC=C1: 360 ± 2, 90 ± 2